Loss of ethanol: 5 computed examples (electronic energies, gas phase; products apart; closed-shell steps only; machine-learned potential)

(barrier, reaction energy; kJ/mol)
BCSC(O)(OCC)C(C)=N → BCSC(=O)C(C)=N.CCO: 181 ± 3, 9 ± 3
C=CN(C)C(NC)OCC → C=CN(C)/C=N\C.CCO: 202 ± 3, 65 ± 3
C=CN(CCC)OCC → C=C/N=C\CC.CCO: 264 ± 3, -68 ± 3
CCOC(/C=C(/C)S)CF → CC(S)=C=CCF.CCO: 333 ± 3, 126 ± 3
CC[C@@](O)(OC)[C@H](C)O → CCC(=O)OC.CCO: 367 ± 2, 12 ± 2